Computed reactions, easiest found (electronic energies, gas phase; products apart; closed-shell steps only; machine-learned potential)

**NC1OCC=C1C=O**
1. N.O=Cc1ccoc1; energy change -0.05 ± 0.02 eV, barrier 2.10 ± 0.02 eV
2. N=C/C(C=O)=C\CO; energy change 0.26 ± 0.02 eV, barrier 2.12 ± 0.02 eV
3. N/C=C(\C=O)CC=O; energy change -0.37 ± 0.02 eV, barrier 2.36 ± 0.02 eV
4. C=CC(C=O)C(N)=O; energy change -0.64 ± 0.02 eV, barrier 2.78 ± 0.09 eV
5. N=COC/C=C/C=O; energy change 0.24 ± 0.02 eV, barrier 3.23 ± 0.02 eV
6. O[C@H]1N[C@@H]2OCC=C12; energy change 1.60 ± 0.02 eV, barrier 3.27 ± 0.03 eV
7. NC1C=CCO1.[C-]#[O+]; energy change 0.09 ± 0.02 eV, barrier 3.81 ± 0.03 eV

**CC(C)CC(C)S**
1. C/C=C/C(C)C.S; energy change 0.88 ± 0.02 eV, barrier 2.86 ± 0.02 eV
2. C=CCC(C)C.S; energy change 0.96 ± 0.02 eV, barrier 2.92 ± 0.02 eV
3. CC(=S)CC(C)C.[H][H]; energy change 1.33 ± 0.02 eV, barrier 3.54 ± 0.02 eV
4. C.CC(C)CC=S; energy change 0.85 ± 0.02 eV, barrier 3.55 ± 0.02 eV
5. C.C[C@H]1C[C@H](C)S1; energy change 0.73 ± 0.02 eV, barrier 3.86 ± 0.02 eV
6. CC(C)C.CC=S; energy change 0.95 ± 0.02 eV, barrier 3.89 ± 0.09 eV
7. CC(C)CCCS; energy change 0.08 ± 0.02 eV, barrier 3.93 ± 0.02 eV

**C#CC(C(C)C)C(C)(C)C**
1. C=C(C)C.C=C=CC(C)C; energy change 0.85 ± 0.02 eV, barrier 2.69 ± 0.02 eV
2. C.C#C/C(=C/C)C(C)(C)C; energy change 0.85 ± 0.02 eV, barrier 4.76 ± 0.02 eV

**O=C1CN2SC2O1**
1. O=CN1CC(=O)S1; energy change -0.21 ± 0.02 eV, barrier 1.40 ± 0.02 eV
2. O=C1CN=C(S)O1; energy change -1.09 ± 0.02 eV, barrier 1.92 ± 0.09 eV
3. O=C1C=NC(S)O1; energy change -0.78 ± 0.02 eV, barrier 2.16 ± 0.09 eV
4. O=C1CN=CSO1; energy change -0.13 ± 0.02 eV, barrier 3.04 ± 0.09 eV

**C/C=C(/N)N(C=O)OC**
1. C=O.CC/C(N)=N\C=O; energy change -1.38 ± 0.03 eV, barrier 1.41 ± 0.03 eV
2. C/C=C(N)\N=C\O.C=O; energy change -0.67 ± 0.03 eV, barrier 2.15 ± 0.09 eV

**O=C1OC12CC2**
1. C=C=C.O=C=O; energy change -1.54 ± 0.01 eV, barrier 1.38 ± 0.02 eV
2. O=C(O)C1=CC1; energy change -0.36 ± 0.01 eV, barrier 2.45 ± 0.02 eV

**CC1CC2=N[SiH2]CC2=CN1**
1. CC1CC2=C(CN1)C[SiH]=N2; energy change 1.51 ± 0.03 eV, barrier 2.99 ± 0.03 eV
2. CC1CC2=C(C=[NH+]1)C[SiH-]N2; energy change 1.18 ± 0.03 eV, barrier 3.10 ± 0.03 eV
3. C[C@H]1C=C2[N-][SiH2]C[C@@H]2C=[NH+]1; energy change 2.18 ± 0.03 eV, barrier 3.70 ± 0.03 eV
4. C.C1=NC=C2C[SiH2]N=C2C1; energy change 0.91 ± 0.03 eV, barrier 4.26 ± 0.03 eV

**C[C@H]1C[C@@H]2ON=CC(Br)=C12**
1. CC1CC=C1/C(Br)=C\N=O; energy change 0.78 ± 0.03 eV, barrier 1.31 ± 0.03 eV
2. CC1CC2=C1C(Br)=CNO2; energy change 0.61 ± 0.03 eV, barrier 2.36 ± 0.03 eV
3. C[C@H]1C[C@]23ON=C[C@@]2(Br)[C@H]13; energy change 0.05 ± 0.03 eV, barrier 2.65 ± 0.03 eV
4. C[C@H]1C[C@@H]2ON[C]C(Br)=C12; energy change 1.39 ± 0.03 eV, barrier 3.15 ± 0.03 eV